Computed reactions and their energies (gas phase, no zero-point energy; reactants and products apart; machine-learned potential)

C(=C1[S:4][S:5]1)[C:2]#[N:3].O=c1ccc(=[O:1])so1>>O=c1ccc([O:1][c:2]2cc([S-:4])[s:5][n:3]2)[s+]o1
broken S4–S5; formed O1–C2, N3–S5
energy change 9.3 ± 2.2 kcal/mol

CC(C)(C[N:3]=[O:4])[SiH:2](O)[CH3:1]>>CC1(C)C[N:3]([CH3:1])[O:4][SiH:2]1O
broken C1–Si2; formed C1–N3, Si2–O4
energy change -34.7 ± 0.6 kcal/mol

C[SiH](C(C)(C)C[N:2]=[O:3])[OH:1]>>C[SiH]1C(C)(C)C[N:2]([OH:3])[O:1]1
broken O1–H4; formed O1–N2, O3–H4
energy change 20.9 ± 0.6 kcal/mol

C[SiH](O)C(C)(C)[CH2:1]N=[O:2]>>C[SiH](O)C(C)(C)/[CH:1]=N/[OH:2]
broken C1–H3; formed O2–H3
energy change -15.0 ± 0.6 kcal/mol

C[SiH:1]([OH:2])[C:3](C)(C)C[N:4]=O>>C[SiH:1]([O-:2])[N+:4](=O)C[CH:3](C)C
broken Si1–C3, O2–H5; formed Si1–N4, C3–H5
energy change 18.6 ± 0.6 kcal/mol

C[SiH:1]([OH:2])[C:3](C)(C)CN=O>>C[CH:3](C)CN=O.C[SiH:1]=[O:2]
broken Si1–C3, O2–H4; formed C3–H4
energy change 41.9 ± 0.6 kcal/mol

CP[NH:1][CH2:2][OH:3]>>CP[NH2:1].[CH2:2]=[O:3]
broken N1–C2, O3–H4; formed N1–H4
energy change 17.0 ± 0.3 kcal/mol

C[PH:1][NH:2][CH2:3][OH:4]>>C[PH:1][OH:4].[NH:2]=[CH2:3]
broken P1–N2, C3–O4; formed P1–O4
energy change 13.8 ± 0.4 kcal/mol

C[PH:1]N[CH2:2][OH:3]>>C/[P:1]=[NH+]/[CH2-:2].[OH2:3]
broken P1–H4, C2–O3; formed O3–H4
energy change 34.2 ± 0.4 kcal/mol

OC[NH:3][PH:2][CH3:1]>>OC[NH2:3].[CH2:1]=[PH:2]
broken C1–H4, P2–N3; formed N3–H4
energy change 32.6 ± 0.3 kcal/mol

CP[NH:1][CH2:2][OH:3]>>CP[N:1]=[CH2:2].[OH2:3]
broken N1–H4, C2–O3; formed O3–H4
energy change 16.9 ± 0.3 kcal/mol

C[PH:1][NH:2][CH2:3][OH:4]>>C[P:1]=[NH:2].[CH2:3]=[O:4].[H:5][H:6]
broken P1–H5, N2–C3, O4–H6; formed H5–H6
energy change 54.4 ± 0.3 kcal/mol

C=C(F)[BH:1]NO.C=N[C:2]#COC>>C=N[CH:2]([C]OC)[B:1](NO)C(=C)F
broken B1–H3; formed B1–C2, H3–C2
energy change -15.8 ± 0.8 kcal/mol

C=C(F)[BH:1]NO.CO[C:3]#CN=[CH2:2]>>C=C(F)[B:1](NO)[C:3](=C=N[CH3:2])OC
broken B1–H4; formed B1–C3, H4–C2
energy change -53.3 ± 0.8 kcal/mol

C=C(F)BN[OH:1].C=N[C:2]#[C:3]OC>>C=N/[C:2]([O:1]NBC(=C)F)=[CH:3]\OC
broken O1–H4; formed O1–C2, H4–C3
energy change -43.4 ± 0.9 kcal/mol

C=C(F)[BH:1]NO.CO[C:3]#CN=[CH2:2]>>C=C(F)[B:1](NO)[CH2:2]N=C=[CH:3]OC
broken B1–H4; formed B1–C2, H4–C3
energy change -42.0 ± 0.8 kcal/mol

C[C:1]1(O)/C(=C(/N)F)[O:2]1>>C/[C:1](O)=C(/C(=[NH2+])F)[O-:2]
broken C1–O2
energy change -9.9 ± 0.6 kcal/mol

C[C:1]1(O)/C(=C(/N)F)[O:2]1>>C/[C:1](O)=C(\C(=[NH2+])F)[O-:2]
broken C1–O2
energy change -21.6 ± 0.6 kcal/mol

C[C:1]1(O)/C(=[C:3](/N)[F:4])[O:2]1>>C[C:1](O)(C([O-:2])=[C:3]=[NH2+])[F:4]
broken C1–O2, C3–F4; formed C1–F4
energy change -8.0 ± 0.6 kcal/mol

C=C(F)[SiH:3]([CH2:2]C=[CH2:1])[OH:4]>>C([CH3:1])=[CH2:2].C=C(F)[SiH:3]=[O:4]
broken C2–Si3, O4–H5; formed C1–H5
energy change 44.9 ± 0.6 kcal/mol

C=CC[SiH]([OH:1])[C:2](F)=[CH2:3]>>C=CC[Si@H]1[O:1][C@@:2]1(F)[CH3:3]
broken O1–H4; formed O1–C2, C3–H4
energy change 24.4 ± 0.6 kcal/mol

C=C(F)[SiH](C[CH:2]=[CH2:1])[OH:3]>>C=C(F)[SiH]1C[CH2:2][CH2:1][O:3]1
broken O3–H4; formed C1–O3, C2–H4
energy change -2.8 ± 0.6 kcal/mol

O[SiH:3](C[CH:2]=[CH2:1])[C:4](=[CH2:5])[F:6]>>O[Si:3]1([F:6])C[CH2:2][CH2:1][CH:5]=[CH:4]1
broken Si3–H7, C4–F6, C5–H8; formed C1–C5, C2–H7, Si3–F6, C4–H8
energy change -77.6 ± 0.6 kcal/mol